Calculated relative energies of isomers, kcal/mol (gas phase, no zero-point energy; best shapes found)

isomer,energy
CN1CC(N)CB1N,0.0
CN1CCC(N)B1N,2.3 ± 0.6
CCN(C)B(N)C=N,15.2 ± 0.6
C=NB(N)C(N)CC,19.2 ± 0.6
CN(BN)CCC=N,20.4 ± 0.6
C[NH+]1CC2C(N)[B-]21N,58.5 ± 0.6

---

isomer,energy
CC(=N)[C@](C)(O)[C@@H](C)O,0.0
CCC(C)(NO)C(C)=O,32.1 ± 0.6
C[C@@H]1[C@@](C)(O)[C@]1(C)NO,53.3 ± 0.6

---

isomer,energy
O=C1CC(Cl)(Br)CCN1,0.0
C[C@@H]1NC(=O)C[C@@]1(Cl)Br,1.4 ± 0.6
C[C@@H]1NC(=O)C[C@]1(Cl)Br,1.5 ± 0.6
C=CC(Cl)(Br)CC(N)=O,17.4 ± 0.6
OC1(Cl)CC(Br)=CCN1,20.4 ± 0.6
C=CC(Cl)(Br)CC(=N)O,30.2 ± 0.6
C=CC(Cl)(Br)/C=C(/N)O,42.1 ± 0.6
C=C(O)NC/C=C(\Cl)Br,47.8 ± 0.6

---

isomer,energy
CC(=O)C(=O)/N=C(/C)N,0.0
CC(=N)/N=C(\O)C(C)=O,7.9 ± 0.6
CC(=N)/N=C1\OC1(C)O,42.0 ± 0.6

---

isomer,energy
[O+]#CCCc1ccccc1,0.0
CC(=O)[CH+]c1ccccc1,12.6 ± 0.4
C[C]O[CH+]c1ccccc1,65.5 ± 0.5
CC(=O)C1[C+]2C=CC1C=C2,83.6 ± 0.5

---

isomer,energy
C=CC(=O)CC(=S)Br,0.0
C=C=CCSC(=O)Br,6.1 ± 0.6
C=CC(=C)OC(=S)Br,12.2 ± 0.6
S=C(Br)OC1=CCC1,20.8 ± 0.6

---

isomer,energy
C/N=C\C(C)(Cl)CC#N,0.0
C/C(Cl)=C/N(C)CC#N,5.0 ± 0.7
C=C=NN(C)/C=C(/C)Cl,48.5 ± 0.7

---

isomer,energy
O=C/C=C\C(=O)Cl,0.0
O=CC=C=C(O)Cl,31.8 ± 0.5
O=C(Cl)C1=CC1O,39.1 ± 0.5
O/C(Cl)=C1/C=CO1,44.0 ± 0.5
OC=C=C=C(O)Cl,48.3 ± 0.5

---

isomer,energy
CC(=C=C=N)C(C)(N)N=C=O,0.0
CC(=N)/C(C)=C(\C=N)OC#N,6.0 ± 0.8
C/C(N)=C(\C)C(=C=N)OC#N,19.2 ± 0.8
C/C([NH-])=C(\C)C(C#[NH+])OC#N,50.6 ± 2.1

---

isomer,energy
CC(=O)C1(C)CC1,0.0
COC(C)=C1CC1,35.0 ± 0.3
CO[C@@]1(C)[C@@H]2C[C@@H]21,47.4 ± 0.3